[4+2] cycloaddition: 12 computed examples (gas phase, electronic energies; relative to separate molecules; closed-shell steps only; from a machine-learned potential, ±0.8 kcal/mol)

barrier, reaction energy in kcal/mol
C=C=C=NC=S.N=C1CCC1=N>>C=C=C1N=CSC2(CCC2=N)N1  3  -45
C/C=C(\C)CF.CN1C=C1N=O>>C[C@H]1ON=C2[C@@H](N2C)[C@]1(C)CF  6  -67
C=C1COC1=C.CC1(Br)C=NC1>>C[C@]1(Br)CN2CC3=C(C[C@@H]21)OC3  26  -27
C#CC(=N)F.C=C1NC1O>>O[C@H]1N[C@]12CC=C=C(F)N2  26  -23
C/C=C1/CC1=N.C=COCCCl>>C[C@H]1C[C@@H](OCCCl)NC2=C1C2  26  -21
CSC(C)=C=N.Cn1[nH]occ(C=O)o1>>CS[C@]1(C)OC=C2ON(C)NO[C@H]2C1=N  28  -24
C#CC(=N)F.C=C1NC1O>>O[C@H]1N[C@@]12CC=C=C(F)N2  30  -21
C/C=C\C=O.C=C=C(C)CC>>CC/C(C)=C1\CC(C)C=CO1  32  -41
CC=C=C=CCl.COc1coc(=O)s1>>COC1=CO[C@]2(O[C@@H](C)C#C[C@H]2Cl)S1  47  28
CC=C=C=CCl.COc1coc(=O)s1>>COC1=CO[C@]2(O[C@H](Cl)C#C[C@H]2C)S1  50  29
C=CC=C.COP(=O)(OC)OC>>COP1(OC)(OC)CC=CCO1  59  27
C=C1SPS1.Cc1nc(=O)o[nH]1>>CC12N=C(OCC13SPS3)ON2  69  55